Lowest calculated barriers found (gas phase, no zero-point energy; reactants and products apart; closed-shell steps only)

Start: C1CCSC1.CCCC#CS

| product | reaction energy (kJ/mol) | barrier (kJ/mol) | kind |
|---|---|---|---|
| CCC[C@@H]([C]S)[C@@H]1CCSC1 | 44 ± 3 | 270 ± 9 | addition |

Start: CC(C)=C(C)C1(Cl)NNS1

| product | reaction energy (kJ/mol) | barrier (kJ/mol) | kind |
|---|---|---|---|
| CC(C)=C(C)C1=NNS1.Cl | -21 ± 3 | 28 ± 3 | loss of hydrogen chloride |
| CC(C)=C(C)C([S-])(Cl)[NH+]=N | 28 ± 3 | 120 ± 9 | ring opening |

Start: CC(S)=C=C(Br)ON

| product | reaction energy (kJ/mol) | barrier (kJ/mol) | kind |
|---|---|---|---|
| Br.CC(=S)C#CON | 91 ± 2 | 126 ± 2 | loss of hydrogen bromide |
| Br.C=C(S)C#CON | 119 ± 2 | 149 ± 2 | loss of hydrogen bromide |
| CC(S)C#CBr.N=O | 137 ± 2 | 233 ± 3 |  |

Start: C=CO/C(=C/CC)[SiH2]F

| product | reaction energy (kJ/mol) | barrier (kJ/mol) | kind |
|---|---|---|---|
| C#C.CCCC(=O)[SiH2]F | 109 ± 3 | 270 ± 3 | loss of acetylene |
| C=CC(CC)C(=O)[SiH2]F | -53 ± 3 | 294 ± 3 | [1,3] shift of a group |
| C.C=CO/C(C=C)=[SiH]/F | 195 ± 3 | 357 ± 9 | loss of methane |
| C=C(O/C=C/CC)[SiH2]F | -1 ± 3 | 396 ± 3 |  |

Start: CC(C)(C)COC#N

| product | reaction energy (kJ/mol) | barrier (kJ/mol) | kind |
|---|---|---|---|
| CC(C)(C)CN=C=O | -106 ± 2 | 245 ± 2 | [1,3] shift of a group |
| CC(C)(C)C=O.[C-]#[NH+] | 76 ± 2 | 340 ± 2 |  |
| CC1(C)COC(=N)C1 | -82 ± 2 | 347 ± 2 |  |

Start: CCC(C)(O)O/C(Cl)=C(/F)Cl

| product | reaction energy (kJ/mol) | barrier (kJ/mol) | kind |
|---|---|---|---|
| CCC(C)=O.O=C(Cl)C(F)Cl | -41 ± 3 | 110 ± 3 |  |
| C/C=C(/C)O.O=C(Cl)C(F)Cl | 3 ± 3 | 145 ± 3 |  |
| C=C(O)CC.O=C(Cl)C(F)Cl | 7 ± 3 | 147 ± 3 |  |
| C/C=C(\C)O.O=C(Cl)C(F)Cl | 7 ± 3 | 151 ± 3 |  |
| C=C(O)CC.O/C(Cl)=C(/F)Cl | 88 ± 3 | 174 ± 4 |  |
| CCC(C)=O.O/C(Cl)=C(/F)Cl | 39 ± 3 | 314 ± 3 |  |
| C/C=C(\C)O/C(Cl)=C(/F)Cl.O | 82 ± 3 | 315 ± 3 | loss of water |